Calculated reactions (gas phase, no zero-point energy; reactants and products apart; closed-shell steps only; machine-learned potential, ±2 kJ/mol)

reactant: O[CH2:1][CH:2]1ON=C[O:3]1
product: O/[CH:1]=[CH:2]/O/N=C\[OH:3]
bonds: broken C1–H4, C2–O3; formed O3–H4
barrier: 193 kJ/mol
reaction energy: 57 kJ/mol

reactant: C(C1O[CH:2]=[N:3]O1)[OH:1]
product: C1[C@H]2O[C@@H:2]([O:1]1)[NH:3]O2
bonds: broken O1–H4; formed O1–C2, N3–H4
barrier: 238 kJ/mol
reaction energy: 35 kJ/mol

reactant: OCC1O[CH:1]=[N:2]O1
product: OCC1O[C:1][NH:2]O1
bonds: broken C1–H3; formed N2–H3
barrier: 271 kJ/mol
reaction energy: 129 kJ/mol

reactant: O[CH2:1][CH:2]1OC=N[O:3]1
product: O/[CH:1]=[CH:2]/O/C=N\[OH:3]
bonds: broken C1–H4, C2–O3; formed O3–H4
barrier: 274 kJ/mol
reaction energy: 93 kJ/mol

reactant: O[CH2:1][CH:2]1ON=C[O:3]1
product: O[CH:1]1[CH2:2]ON=C[O:3]1
bonds: broken C1–H4, C2–O3; formed C1–O3, C2–H4
barrier: 301 kJ/mol
reaction energy: -5 kJ/mol

reactant: C1=NO[CH:3]([CH2:2][OH:1])O1
product: C1=NO[C:3](=[CH2:2])O1.[OH2:1]
bonds: broken O1–C2, C3–H4; formed O1–H4
barrier: 336 kJ/mol
reaction energy: 37 kJ/mol

---

reactant: CC(C#N)[C:1]#[N:2].CC(C1=[CH:4]ON1)=[CH2:3]
product: CC1=C2NO[C@@H:4]2[C:1]([C@@H](C)C#N)=[N:2][CH2:3]1
bonds: formed C1–C4, N2–C3
barrier: 95 kJ/mol
reaction energy: -84 kJ/mol

reactant: CC(C#N)[C:1]#[N:2].CC(C1=[CH:4]ON1)=[CH2:3]
product: CC1=C2NO[C@H:4]2[N:2]=[C:1]([C@H](C)C#N)[CH2:3]1
bonds: formed C1–C3, N2–C4
barrier: 97 kJ/mol
reaction energy: -107 kJ/mol